Computed reactant, transition state and product (electronic energies, gas phase; machine-learned potential, ±0.02 eV)

C/C(=C\CN)SN(C)O → CC(=S)CCN.CN=O

21
reactant, positions in Å
C -1.584 0.667 -1.830
C -0.652 -0.038 -0.883
C 0.334 0.532 -0.177
C 0.685 1.987 -0.138
N 0.619 2.452 1.251
S -1.121 -1.741 -0.769
N -0.348 -2.433 0.544
C 1.065 -2.773 0.470
O -0.671 -1.860 1.798
H -1.723 0.072 -2.734
H -2.565 0.799 -1.375
H -1.197 1.637 -2.128
H 0.952 -0.079 0.469
H 0.056 2.560 -0.822
H 1.718 2.114 -0.469
H 0.947 3.407 1.319
H -0.341 2.446 1.571
H 1.234 -3.278 -0.477
H 1.736 -1.914 0.543
H 1.278 -3.456 1.289
H -0.382 -0.937 1.756

21
transition state, 1.06 eV above the reactant
C -1.441 0.670 -1.994
C -0.408 -0.111 -1.243
C 0.369 0.455 -0.197
C 0.338 1.945 0.052
N 1.090 2.236 1.271
S -0.503 -1.798 -1.268
N -0.479 -2.217 0.479
C 0.767 -2.888 0.879
O -0.793 -1.236 1.294
H -1.859 0.080 -2.808
H -2.262 0.955 -1.331
H -1.008 1.584 -2.402
H 1.364 0.028 -0.087
H -0.701 2.291 0.083
H 0.827 2.471 -0.772
H 1.105 3.231 1.449
H 0.639 1.801 2.066
H 0.994 -3.667 0.156
H 1.596 -2.182 0.944
H 0.583 -3.321 1.859
H -0.180 -0.166 0.775

21
product, 0.21 eV relative to the reactant
C -1.944 0.124 -0.876
C -0.469 -0.082 -1.017
C 0.393 0.750 -0.110
C 0.771 2.064 -0.793
N 1.560 2.882 0.120
S 0.175 -1.112 -2.097
N -0.753 -2.399 1.229
C 0.446 -3.250 1.166
O -0.639 -1.463 1.986
H -2.497 -0.376 -1.665
H -2.254 -0.275 0.093
H -2.177 1.191 -0.872
H 1.309 0.220 0.141
H -0.138 2.562 -1.156
H 1.383 1.834 -1.665
H 1.910 3.702 -0.354
H 0.985 3.211 0.885
H 0.785 -3.230 0.130
H 1.214 -2.894 1.848
H 0.128 -4.264 1.399
H -0.149 0.969 0.814

Bond lengths, start to saddle to product (Å; atoms in order): S6–N7 1.67, 1.80, 3.69; O9–H21 0.97, 1.34, 2.74; C3–H21 2.53, 1.28, 1.09


CC(=N)C1CNOC1 → C=NOC/C=C(/C)N

18
reactant, positions in Å
C -1.048 1.857 -0.790
C -0.898 0.426 -0.368
N -1.626 -0.464 -0.920
C 0.179 0.155 0.659
C 1.518 -0.105 -0.057
N 1.440 -1.496 -0.468
O 0.743 -2.152 0.612
C 0.036 -1.167 1.392
H -0.086 2.284 -1.073
H -1.739 1.928 -1.624
H -1.428 2.450 0.044
H -1.435 -1.388 -0.528
H 0.255 0.994 1.350
H 2.349 0.017 0.637
H 1.683 0.521 -0.932
H 0.785 -1.546 -1.246
H -1.001 -1.485 1.502
H 0.498 -1.115 2.378

18
transition state, 2.16 eV above the reactant
C -1.024 1.818 -0.804
C -0.827 0.450 -0.220
N -1.189 -0.618 -0.977
C -0.034 0.255 0.900
C 1.675 -0.262 -0.320
N 1.133 -1.417 -0.663
O 0.738 -2.066 0.524
C 0.116 -1.116 1.478
H -0.089 2.376 -0.850
H -1.441 1.727 -1.803
H -1.720 2.392 -0.192
H -1.372 -1.414 -0.364
H 0.274 1.099 1.506
H 2.256 -0.187 0.587
H 1.871 0.438 -1.121
H -0.025 -1.092 -1.212
H -0.847 -1.571 1.716
H 0.729 -1.096 2.377

18
product, 0.43 eV relative to the reactant
C -1.452 1.857 -0.638
C -0.995 0.516 -0.158
N -1.652 -0.563 -0.731
C -0.061 0.370 0.796
C 2.575 -0.770 -0.173
N 1.821 -1.766 -0.433
O 0.674 -1.943 0.317
C 0.346 -0.967 1.328
H -0.948 2.654 -0.100
H -1.253 1.975 -1.704
H -2.528 1.961 -0.489
H -1.133 -1.427 -0.731
H 0.390 1.257 1.218
H 2.389 -0.018 0.581
H 3.462 -0.704 -0.785
H -2.097 -0.372 -1.611
H -0.483 -1.461 1.836
H 1.171 -0.883 2.038

Bond lengths, start to saddle to product (Å; atoms in order): C4–C5 1.54, 2.16, 3.03; N6–H16 1.02, 1.32, 4.32; N3–H16 2.66, 1.28, 1.00


C/C(=N\O)N(C)O → C/C(N[O-])=[N+](/C)O ([1,2] hydrogen shift)

15
reactant, positions in Å
C -0.090 -1.596 0.743
C 0.024 -0.154 0.382
N 0.564 0.758 1.099
O 1.011 0.229 2.326
N -0.585 0.260 -0.817
C -0.284 1.614 -1.247
O -0.163 -0.640 -1.852
H 0.817 -2.128 0.460
H -0.927 -2.045 0.220
H -0.222 -1.694 1.816
H 1.347 1.013 2.765
H -0.639 2.302 -0.485
H -0.816 1.790 -2.178
H 0.786 1.766 -1.394
H -0.995 -0.947 -2.223

15
transition state, 2.45 eV above the reactant
C -0.106 -1.681 0.702
C 0.024 -0.235 0.389
N 0.591 0.555 1.222
O 1.045 0.110 2.495
N -0.553 0.286 -0.772
C -0.205 1.660 -1.094
O -0.173 -0.549 -1.871
H 0.798 -2.213 0.413
H -0.951 -2.105 0.168
H -0.231 -1.789 1.778
H 1.005 1.298 1.943
H -0.551 2.299 -0.287
H -0.719 1.926 -2.011
H 0.873 1.786 -1.224
H -1.017 -0.820 -2.242

15
product, 0.66 eV relative to the reactant
C -0.203 -1.733 0.705
C 0.053 -0.301 0.429
N 0.761 0.386 1.285
O 1.229 -0.060 2.393
N -0.526 0.312 -0.691
C -0.216 1.714 -0.909
O -0.070 -0.413 -1.854
H 0.681 -2.329 0.484
H -1.034 -2.087 0.102
H -0.415 -1.852 1.766
H 0.933 1.370 1.088
H -0.633 2.297 -0.090
H -0.698 2.020 -1.832
H 0.859 1.899 -1.001
H -0.892 -0.697 -2.263

Changing bonds at start, saddle and product (Å; atoms numbered as listed): O4–H11 0.96, 1.31, 1.96; N3–H11 1.86, 1.12, 1.02